Isomers, calculated energies in kcal/mol (gas phase, electronic energies; best shapes found; ±0.6 kcal/mol)

| isomer | energy |
|---|---|
| N=C(F)/C=C/O | 0 |
| N#CC(F)CO | 3 |
| OCC1N=C1F | 42 |
| F[C@]12N[C@H]1CO2 | 44 |
| OC/C=N\[C]F | 54 |

---

| isomer | energy |
|---|---|
| COC(F)SCC(C)=O | 0 |
| COC(F)SCCC=O | 6 |
| COC(F)S/C=C\CO | 19 |
| COC(F)S/C=C/CO | 19 |
| CO[C@H](F)SC[C@@H]1CO1 | 28 |

---

| isomer | energy |
|---|---|
| CC1(C)S[C@]1(C)[C@@H](N)Cl | 0 |
| CC1(C)SC[C@H]1[C@H](N)Cl | 6 |
| C=C(C(N)Cl)C(C)(C)S | 9 |
| CC(C)(S)[C@]1(C)N[C@H]1Cl | 19 |

---

| isomer | energy |
|---|---|
| C/C=C(C)\C(=N/N)NCC | 0 |
| C=C/C(C)=C(\NN)NCC | 13 |
| C/C=C(C)\C(N[NH-])=[NH+]\CC | 26 |

---

| isomer | energy |
|---|---|
| C=C=C(CO)NN=N | 0 |
| [NH-]/[NH+]=N\CC#CCO | 19 |
| N=[N+]([NH-])CC#CCO | 19 |
| OCC#CCN1NN1 | 44 |
| C(/CN1NN1)=C1/CO1 | 48 |

---

| isomer | energy |
|---|---|
| C[C@H]1OC(C)(C)[C@H](O)[C@@H]1O | 0 |
| CC1(C)C[C@@H](O)[C@@H](O)[C@H]1O | 0 |
| C=C(C)[C@H](O)[C@H](O)[C@@H](C)O | 12 |
| C[C@@H](O)[C@H]1OC(C)(C)[C@@H]1O | 16 |